Isomers by computed energy, eV (gas phase, no zero-point energy; best shapes found)

isomer,energy
N#CCC(F)F,0.00
[C-]#[N+]CC(F)F,1.01 ± 0.02
F/C=C/N=C/F,1.11 ± 0.02
FC(F)C1C=N1,1.87 ± 0.02
C#[N+][CH-]C(F)F,2.36 ± 0.02

isomer,energy
FC1(Br)CC=NC1,0.00
F[C@H]1CN=C[C@H]1Br,0.10 ± 0.02
[C-]#[N+]CC(F)CBr,0.73 ± 0.02
C=NC(Br)/C=C\F,1.03 ± 0.02
F[C@H](Br)[C@@H]1C=NC1,1.11 ± 0.02

isomer,energy
C=C1CC(C)C1=N,0.00
C#CC(=N)C(C)C,0.39 ± 0.02
C#C[C@]1(N)C[C@H]1C,0.97 ± 0.02

isomer,energy
C=C(/C(C)=C/C)C(N)O,0.00
CC1=C([C@H](N)O)C[C@H]1C,0.23 ± 0.03
C[C@@H]1C[C@@]2(N[C@@H]2O)[C@@H]1C,0.71 ± 0.03

isomer,energy
C=[N+](C)C(C)(C)CB(O)O,0.00
C/[N+](=C/B(O)O)C(C)(C)C,0.03 ± 0.03
CC1(C)C(B(O)O)[N+]1(C)C,0.39 ± 0.03
C/[N+](=C/OBO)C(C)(C)C,0.44 ± 0.03
C[OH+]/[B-](O)=C\[N+](C)=C(C)C,2.50 ± 0.03

isomer,energy
CC(=C=S)[SiH2]O,0.00
C=C=C(S)[SiH2]O,0.68 ± 0.02
CC1=C([SiH2]O)S1,0.99 ± 0.02
CC(S)=C=[SiH]O,1.36 ± 0.02

isomer,energy
C/C=C\C#N,0.00
C=CCC#N,0.17 ± 0.02
[C-]#[N+]CC=C,1.17 ± 0.02
C=C=CC=N,1.39 ± 0.02
C=CC1C=N1,2.01 ± 0.02
C#[N+][CH-]C=C,2.29 ± 0.02

isomer,energy
CSN1COC1(F)Cl,0.00
CSC1(F)OCN1Cl,0.82 ± 0.02
CSC1(Cl)OCN1F,2.00 ± 0.02

isomer,energy
N#CCc1ccc(F)cc1,0.00
N#C/C=C1/C=CC(F)=CC1,1.12 ± 0.03
Fc1ccc(C2C=N2)cc1,1.79 ± 0.03
FC12C=CC(=CC=N1)C=C2,3.96 ± 0.03
FC12C=CC(=CN=C1)C=C2,4.06 ± 0.03

isomer,energy
C=CC1=CC(=C)C(S)O1,0.00
C=CC(=O)/C=C(/C)C=S,0.09 ± 0.03
C=CC(=O)CC(=C)C=S,0.10 ± 0.03
C=C/C(O)=C/C(=C)C=S,0.34 ± 0.03
C=CC(=O)/C=C1/CC1S,0.97 ± 0.03